[4+2] cycloaddition, calculated reaction energy and barrier (electronic energies, gas phase; relative to separate molecules)

(reaction energy, barrier; kJ/mol)
O=C=CC1CCC1.c1ccoc1 → O=C1[C@@H]2C=C[C@@H](O2)[C@H]1C1CCC1: -62 ± 2, 139 ± 2
N#CCC=C=O.c1ccncc1 → N#CC[C@@H]1C(=O)[C@@H]2C=C[C@H]1N=C2: -56 ± 4, 154 ± 4
C=CC(=C)C.C=CC=C=O → C=CC1(C)CC=CC(=O)C1: -193 ± 2, 106 ± 2
C#N.O=C=CCc1ccccc1 → O=C=CCC1=C[C@@H]2C=C[C@H]1N=C2: 93 ± 4, 190 ± 4
C=C=O.Oc1ccccc1 → O=C1C[C@]2(O)C=C[C@H]1C=C2: 0 ± 2, 188 ± 2
CC#C/C=C/N(C)C.O=CO → CC1=C=C[C@@H](N(C)C)O[C@@H]1O: 94 ± 3, 130 ± 3
C#C/C=C/N(C)C.C=CC=C → C=C[C@@H]1CC=C=C[C@H]1N(C)C: -21 ± 3, 102 ± 3
C=C/C=C/OC.CN(C)/C=C/B(O)O → CO[C@@H]1C=CC[C@@H](B(O)O)[C@@H]1N(C)C: -91 ± 4, 127 ± 4
O=C=CCl.c1ccncc1 → Cl/C=C1\O[C@@H]2C=C[C@H]1C=N2: 18 ± 3, 117 ± 3
C1=CCC=C1.CC#CC=C=O → CC1=C(C=C=O)[C@@H]2C=C[C@H]1C2: -144 ± 2, 91 ± 2
C#CC/C=C/N(C)C.c1ccoc1 → CN(C)/C=C/CC1=C[C@@H]2C=C[C@H]1O2: -56 ± 4, 121 ± 4
C=C/C=C/OC.C=C=O → C=C1CC=CC(OC)O1: -110 ± 2, 75 ± 2
O=C=CCl.c1ccoc1 → O=C1[C@@H](Cl)[C@@H]2C=C[C@H]1O2: -85 ± 3, 100 ± 3
O=C=COc1ccccc1.c1ccoc1 → O=C=CO[C@]12C=C[C@H](C=C1)[C@@H]1C=CO[C@@H]12: 71 ± 3, 179 ± 3
C=CC(=C)OC.O=C=Cc1ccc(F)cc1 → COC1=CCC(c2ccc(F)cc2)C(=O)C1: -189 ± 5, 104 ± 5